Computed reactions, easiest found (gas phase, electronic energies; reactants and products apart; closed-shell steps only; machine-learned potential)

Reactions of CC(C)=C(C)P(C)CF
- CC(C)=C(C)CP(C)F: Ea = 257 ± 3 kJ/mol; reaction energy -120 ± 3 kJ/mol
- C=C(C)/C(C)=P/C.CF: Ea = 298 ± 3 kJ/mol; reaction energy 93 ± 3 kJ/mol  (loss of fluoromethane)
- C.C=C(C)/C(C)=P/CF: Ea = 313 ± 3 kJ/mol; reaction energy 105 ± 3 kJ/mol  (loss of methane)
- C.C=C(C)/C(C)=P\CF: Ea = 339 ± 3 kJ/mol; reaction energy 103 ± 3 kJ/mol  (loss of methane)
- C=P(CF)=C(C)C(C)C: Ea = 348 ± 9 kJ/mol; reaction energy 178 ± 3 kJ/mol  ([1,4] hydrogen shift)

* * *

Reactions of O=Cc1ccco1.PCC1C=NO1
- O=C[C@]12C=C[C@H](O1)[C@H]1[C@H](CP)ON12: Ea = 106 ± 4 kJ/mol; reaction energy 18 ± 4 kJ/mol  ([4+2] cycloaddition)
- O=C[C@H]1OC=C[C@@H]1N1C=C(CP)O1: Ea = 193 ± 4 kJ/mol; reaction energy 35 ± 4 kJ/mol  (addition)
- O=C[C@]1(PC[C@H]2C=NO2)CC=CO1: Ea = 223 ± 9 kJ/mol; reaction energy -16 ± 4 kJ/mol  (addition)

* * *

Reactions of O=C(C#CCl)C1=NNN1Cl
- N=N/C(=N/Cl)C(=O)C#CCl: Ea = 72 ± 3 kJ/mol; reaction energy -79 ± 3 kJ/mol  (ring opening)

* * *

Reactions of CNC1ON=C(O)S1
- CNC=O.OC1=NS1: Ea = 151 ± 9 kJ/mol; reaction energy 25 ± 2 kJ/mol
- C/N=C/S/C(O)=N\O: Ea = 164 ± 2 kJ/mol; reaction energy 47 ± 2 kJ/mol
- CNC1ONC(=O)S1: Ea = 188 ± 2 kJ/mol; reaction energy -31 ± 2 kJ/mol  ([1,3] hydrogen shift)
- C/N=C\S/C(O)=N\O: Ea = 215 ± 2 kJ/mol; reaction energy 38 ± 2 kJ/mol

* * *

Reactions of CC1=NCC=C1.S[C@]12CC[C@H]1O2
- CC1=NC[C@@H](S[C@]23CC[C@H]2O3)C1: Ea = 187 ± 4 kJ/mol; reaction energy -83 ± 4 kJ/mol  (addition)
- C[C@@H]1C=CCN1S[C@]12CC[C@H]1O2: Ea = 310 ± 4 kJ/mol; reaction energy -2 ± 4 kJ/mol  (addition)

* * *

Reactions of CC1=C(O)NOC1
- C=C(C)/C(O)=[NH+]\[O-]: Ea = 134 ± 2 kJ/mol; reaction energy 17 ± 2 kJ/mol  (ring opening)
- CC(C=O)C(=N)O: Ea = 141 ± 9 kJ/mol; reaction energy -209 ± 2 kJ/mol
- CC1=C([O-])[NH2+]OC1: Ea = 190 ± 2 kJ/mol; reaction energy 57 ± 2 kJ/mol  ([1,3] hydrogen shift)
- Cc1conc1O.[H][H]: Ea = 224 ± 2 kJ/mol; reaction energy -12 ± 2 kJ/mol  (loss of hydrogen)
- CC1CONC1=O: Ea = 245 ± 2 kJ/mol; reaction energy -89 ± 2 kJ/mol  ([1,3] hydrogen shift)

* * *

Reactions of CCCC(O)(CC)C(=O)CC
- CC/C=C(/CC)C(=O)CC.O: Ea = 308 ± 2 kJ/mol; reaction energy 69 ± 2 kJ/mol  (loss of water)
- C/C=C(\CCC)C(=O)CC.O: Ea = 316 ± 2 kJ/mol; reaction energy 56 ± 2 kJ/mol  (loss of water)
- C/C=C(\O)C(O)(CC)CCC: Ea = 323 ± 2 kJ/mol; reaction energy 60 ± 2 kJ/mol  ([1,3] hydrogen shift)
- CC.CCCC(=O)C(=O)CC: Ea = 378 ± 2 kJ/mol; reaction energy 63 ± 2 kJ/mol  (loss of ethane)

* * *

Reactions of CC1(P)CCCS1
- CC(=P)CCCS: Ea = 233 ± 2 kJ/mol; reaction energy 65 ± 2 kJ/mol
- C=C(P)CCCS: Ea = 287 ± 2 kJ/mol; reaction energy 82 ± 2 kJ/mol
- C/C(P)=C\CCS: Ea = 303 ± 9 kJ/mol; reaction energy 78 ± 2 kJ/mol
- CCCSC(C)=P: Ea = 362 ± 2 kJ/mol; reaction energy 52 ± 2 kJ/mol
- C.P=C1CCCS1: Ea = 388 ± 2 kJ/mol; reaction energy 55 ± 2 kJ/mol  (loss of methane)
- PC1CCCSC1: Ea = 391 ± 2 kJ/mol; reaction energy -5 ± 2 kJ/mol

* * *

Reactions of CO[C@H](N)[C@@](C)(O)C=O
- COC(N)C(C)=O.[C-]#[O+].[H][H]: Ea = 304 ± 3 kJ/mol; reaction energy 109 ± 3 kJ/mol
- C=C(C=O)C(N)OC.O: Ea = 314 ± 3 kJ/mol; reaction energy 72 ± 3 kJ/mol  (loss of water)
- CO[C@@H]1N[C@H](O)[C@]1(C)O: Ea = 386 ± 3 kJ/mol; reaction energy 38 ± 3 kJ/mol

* * *

Reactions of CC(=O)C1(O)C=C([O-])OC1=O
- CC(=O)C(O)(C=C=O)C(=O)[O-]: Ea = 34 ± 2 kJ/mol; reaction energy 29 ± 2 kJ/mol  (ring opening)
- CC([O-])(O)C1=CC(=O)OC1=O: Ea = 81 ± 2 kJ/mol; reaction energy 34 ± 2 kJ/mol  ([1,2] shift of a group)
- CC(=O)/C(=C/C(=O)[O-])C(=O)O: Ea = 88 ± 2 kJ/mol; reaction energy -20 ± 2 kJ/mol

* * *

Reactions of CC1CNN/C(=C/O)O1
- CC(C=N)OC(=N)CO: Ea = 190 ± 3 kJ/mol; reaction energy -104 ± 3 kJ/mol
- C/C=C/NN/C(O)=C/O: Ea = 317 ± 3 kJ/mol; reaction energy 31 ± 3 kJ/mol

* * *

Reactions of NC1=C2OCC2O1
- NC(=O)C1=CCO1: Ea = 42 ± 2 kJ/mol; reaction energy -296 ± 2 kJ/mol  (ring opening)
- N=C1O[C@H]2CO[C@@H]12: Ea = 190 ± 2 kJ/mol; reaction energy -192 ± 2 kJ/mol  ([1,3] hydrogen shift)